[R]CC(O)O (loss of formic acid): computed barriers for 24 substituents R (gas phase, no zero-point energy; products apart; closed-shell steps only; lowest routes found)

R = tert-butyl: CC(C)(C)CC(O)O → CC(C)(C)C.O=CO

| R | barrier (kJ/mol) | reaction energy (kJ/mol) |
|---|---|---|
| carboxy | 291 ± 1 | 9 ± 1 |
| methoxycarbonyl | 302 ± 2 | 11 ± 1 |
| trimethylsilyl | 321 ± 2 | 0 ± 2 |
| dimethylamino | 329 ± 2 | 16 ± 2 |
| 4-chlorophenyl | 335 ± 3 | 9 ± 3 |
| 4-aminophenyl | 336 ± 3 | 12 ± 3 |
| 4-(trifluoromethyl)phenyl | 336 ± 4 | 7 ± 4 |
| 4-fluorophenyl | 339 ± 3 | 9 ± 3 |
| phenyl | 341 ± 2 | 9 ± 2 |
| tert-butyl | 342 ± 1 | -5 ± 1 |
| 4-methoxyphenyl | 342 ± 2 | 11 ± 2 |
| chloro | 344 ± 1 | 8 ± 1 |
| isopropyl | 345 ± 1 | 3 ± 1 |
| ethyl | 346 ± 1 | 5 ± 1 |
| H | 346 ± 1 | -3 ± 1 |
| difluoromethyl | 347 ± 2 | 2 ± 2 |
| methyl | 347 ± 1 | 5 ± 1 |
| fluoromethyl | 349 ± 2 | 7 ± 2 |
| chloromethyl | 352 ± 2 | 5 ± 2 |
| methoxymethyl | 353 ± 1 | 16 ± 1 |
| hydroxymethyl | 353 ± 1 | 12 ± 1 |
| carboxymethyl | 355 ± 1 | 13 ± 1 |
| dihydroxyboryl | 359 ± 2 | 23 ± 2 |
| fluoro | 360 ± 2 | 10 ± 1 |